Computed reactions, easiest found (gas phase, electronic energies; products apart)

{"reactant": "O=C(F)[C@]12C[C@H](C=N1)S2", "reactions_kcal_mol": [{"product": "O=C(F)C1=N[C@@H]2S[C@@H]2C1", "barrier": 21.6, "reaction_energy": -22.8, "error": 2.1, "type": "[1,3] shift of a group"}]}


{"reactant": "C/N=N/C(S)=C=O", "reactions_kcal_mol": [{"product": "CN/N=C(\\[S-])C#[O+]", "barrier": 8.4, "reaction_energy": -3.3, "error": 0.5, "type": "[1,4] hydrogen shift"}, {"product": "CN(S)N=C=C=O", "barrier": 49.6, "reaction_energy": 26.8, "error": 0.5, "type": "[1,3] shift of a group"}, {"product": "C=NNC(S)=C=O", "barrier": 68.1, "reaction_energy": 3.8, "error": 0.5, "type": "[1,3] hydrogen shift"}]}


{"reactant": "CN(N=C=CO)C(=S)CO", "reactions_kcal_mol": [{"product": "C=NC(=S)CO.N#CCO", "barrier": 40.1, "reaction_energy": -18.6, "error": 2.1}, {"product": "CN(/N=C/C=O)C(=S)CO", "barrier": 40.2, "reaction_energy": -26.6, "error": 0.7, "type": "[1,3] hydrogen shift"}]}


{"reactant": "C#COC(N)NC", "reactions_kcal_mol": [{"product": "C=C=O.CNC=N", "barrier": 4.2, "reaction_energy": -23.0, "error": 0.5, "type": "loss of ketene"}]}